Computed reactions, easiest found (gas phase, electronic energies; ±1.7 kJ/mol)

C#C[C@@]1(O)C(=O)C(=C)[C@H]1O

| product | barrier (kJ/mol) | reaction energy (kJ/mol) | kind |
|---|---|---|---|
| C#C/C(O)=C(\O)C(=C)C=O | 155 | -65 |  |
| O=C=C1CC=C=C(O)C1O | 202 | -7 | [3,3] sigmatropic shift |